Computed reactions and their energies (gas phase, no zero-point energy; closed-shell steps only; ±0.5 kcal/mol)

C#CC#N

| product | reaction energy (kcal/mol) |
|---|---|
| [C-]#[N+]C#C | 28 |